Lowest calculated barriers found (electronic energies, gas phase; relative to separate molecules; products apart, ions in contact; closed-shell steps only; machine-learned potential, ±0.6 kcal/mol)

Start: CC1=C(C)SC=C=C1

| product | reaction energy (kcal/mol) | barrier (kcal/mol) |
|---|---|---|
| C#C/C=C(/C)C(C)=S | -0.7 | 20.1 |
| C#C/C=C(\C)C(C)=S | -3.9 | 54.8 |
| C#CC=S.CC#CC | 41.5 | 65.5 |
| CC1=CC#CSC1C | 21.0 | 65.5 |

Start: CO[C@@](C)(O)[C@H](C)ON

| product | reaction energy (kcal/mol) | barrier (kcal/mol) |
|---|---|---|
| CC(=O)C(C)ON.CO | 12.4 | 45.8 |
| C/C(O)=C(/C)ON.CO | 25.0 | 73.2 |

Start: [NH2+]=C1CC(O)(C=O)O1

| product | reaction energy (kcal/mol) | barrier (kcal/mol) |
|---|---|---|
| [NH2+]=C1CC(=O)C(O)O1 | -16.1 | 10.4 |
| C=C(O)C=O.NC#[O+] | 16.3 | 23.2 |
| [NH2+]=C1C=C(O)C(O)O1 | -25.1 | 47.6 |

Start: BOC1(C)CN1.C1=C2OC2CO1

| product | reaction energy (kcal/mol) | barrier (kcal/mol) |
|---|---|---|
| CC1(O[BH2-]OC2=CC[O+]=C2)CN1 | -71.8 | 5.3 |